Isomers by computed energy, kcal/mol (gas phase, electronic energies; best shapes found; from a machine-learned potential, ±0.6 kcal/mol)

CC1(C)COC(=O)C(=O)N1 < C[C@@]12CO[C@@](O)(C1)C(=O)N2 < CC1(C)COC(=O)C(O)=N1 < C=C(C)COC(=O)C(N)=O < COC(=O)C(=O)N=C(C)C < C=C(C)COC(=O)C(=N)O
0.0, 6.3, 7.0, 7.8, 17.1, 20.2

C=N[C@H](C#N)[C@@H](C)SN < C=NC1=C(N)CC1SN < C=N[C@H]1[C@H]2C[C@]1(N)NS2 < C=N[C@@H]1C(=N)C[C@H]1SN < NS[C@@H]1C[C@H]2NCN=C21
0.0, 15.5, 17.6, 18.0, 20.1

C[C@@H]1CNC(=O)C[C@H]1ON < C[C@@H]1CN=C(O)C[C@H]1ON < C[C@@H]1CNC(O)=C[C@H]1ON < C[C@H](C=N)[C@@H](CC=O)ON
0.0, 9.5, 20.0, 32.8

CC(=N)/N=C/CF < NC1=NC(CF)C1 < C=C(N)/N=C/CF < C=C(N)N/C=C/F < C/C(N)=N/[C]CF
0.0, 1.3, 5.8, 8.8, 31.0

C=c1occ/c1=C/S < S=CC1=CCOC=C1 < CC1OC=CC1=C=S < S=C[C@@]12C=CO[C@@H]1C2 < C1=CC2=CSC(C2)O1 < O=CCC1(C=S)C=C1
0.0, 2.0, 6.6, 15.9, 28.9, 41.1

CC(CO)C(C)(C)C(N)=O < C[C@@H]1CO[C@@](N)(O)C1(C)C < CC(CO)C(C)(C)C(=N)O
0.0, 6.5, 13.8